Calculated barriers (gas phase, electronic energies; relative to the pair in contact; from a machine-learned potential, ±0.8 kcal/mol)

O[O-:2].c1c[cH:1]c[nH]1 → O[OH:2].c1c[c-:1]c[nH]1 (hydrogen transfer between molecules): broken C1–H3; formed H3–O2; barrier 7 kcal/mol

CC(=O)[CH2:1]c1ccc[nH]1.C[S-:2] → C/C([O-])=[CH:1]/c1ccc[nH]1.C[SH:2] (hydrogen transfer between molecules): broken C1–H3; formed H3–S2; barrier 8 kcal/mol

CC(=O)[CH2:2][c:1]1ccc[nH]1.C[S-:3] → CC([O-])=[CH2:2].C[S:3][c:1]1ccc[nH]1 (substitution at carbon): broken C1–C2; formed C1–S3; barrier 63 kcal/mol

CC(=O)Cc1cc[cH:2][nH:1]1.C[S-:3] → CC(=O)C/C(=C/C=[CH2:2])[N-:1][S:3]C (two become one): broken N1–C2, N1–H4; formed N1–S3, C2–H4; barrier 94 kcal/mol